Loss of ethylene, calculated barrier and reaction energy (gas phase, electronic energies; products apart; closed-shell steps only)

barrier, reaction energy in kcal/mol
CCSC#CC(C)ON>>C=C.CC(C=C=S)ON  42 ± 1  13 ± 1
CCOC1=N[SiH](O)CC1>>C=C.O=C1CC[SiH](O)N1  48 ± 1  4 ± 1
CCSN(C)C(C)=C(C)C>>C=C.CC(C)=C(C)N(C)S  57 ± 1  29 ± 1
CCC/C(NS)=C(\C)CC>>C=C.C=C(NS)C(C)CC  62 ± 1  26 ± 1
CCC(=O)N(CC)CC>>C=C.CC/N=C(/O)CC  63 ± 1  34 ± 1
CCNC(=O)C(C)CF>>C=C.CC(CF)C(=N)O  63 ± 1  34 ± 1
CCN(O)C(=O)F>>C=C.O/N=C(\O)F  64 ± 1  36 ± 1
CCC(O)/C=C(/C)F>>C=C.CC(F)/C=C/O  64 ± 1  27 ± 1
CCN(C)/C(CO)=C(/C)CO>>C=C.CN/C(CO)=C(/C)CO  68 ± 1  20 ± 1
CCC(O)/C=C(/C)F>>C=C.CC(F)/C=C\O  69 ± 1  26 ± 1
CCNCC(=N)CC>>C=C.CCC(=N)CN  70 ± 1  20 ± 1
CCSC(C)(C)CO>>C=C.CC(C)(S)CO  79 ± 2  26 ± 1